Lowest calculated barriers found (gas phase, no zero-point energy; products apart; machine-learned potential)

S[C@@H]1[SiH2]OC[C@@]1(Cl)[SiH2]Cl
  S[C@@H]1[SiH2]OC[C@@H]1[SiH](Cl)Cl   barrier 199 ± 3 kJ/mol   energy change -159 ± 3 kJ/mol
  S[C@@]1(Cl)[SiH2]OC[C@@H]1[SiH2]Cl   barrier 241 ± 3 kJ/mol   energy change 4 ± 3 kJ/mol
  Cl.SC1[SiH2]OC=C1[SiH2]Cl   barrier 243 ± 3 kJ/mol   energy change 37 ± 3 kJ/mol
  S[C@@H]1[SiH2]O[C@H](Cl)[C@@H]1[SiH2]Cl   barrier 255 ± 3 kJ/mol   energy change -19 ± 3 kJ/mol
  Cl.SC1[SiH2]OC/C1=[SiH]/Cl   barrier 292 ± 3 kJ/mol   energy change 156 ± 3 kJ/mol
  Cl.SC1[SiH2]OC/C1=[SiH]\Cl   barrier 294 ± 9 kJ/mol   energy change 156 ± 3 kJ/mol
  S=C[SiH2]OCC(Cl)[SiH2]Cl   barrier 330 ± 3 kJ/mol   energy change 76 ± 3 kJ/mol